[R]CF with dimethylborane: calculated barriers for 5 substituents R (gas phase, electronic energies; reactants and products apart; lowest routes found; ±2 kJ/mol)

R = amino: CBC.NCF → C.CBC(N)F

R,barrier / kJ/mol,reaction energy / kJ/mol
methyl,154,0
fluoromethyl,149,-3
amino,173,8
methoxycarbonyl,155,-9
propynyl,148,-8